Computed reactions, easiest found (gas phase, electronic energies; reactants and products apart; closed-shell steps only)

# COC1CCCON1
1. C1=NOCCC1.CO; barrier 56.2 ± 0.6 kcal/mol; reaction energy +9.6 ± 0.6 kcal/mol
2. COC1CCC[NH+]1[O-]; barrier 58.8 ± 2.1 kcal/mol; reaction energy +13.1 ± 0.6 kcal/mol
3. CNOCCCC=O; barrier 73.5 ± 0.6 kcal/mol; reaction energy +2.8 ± 0.6 kcal/mol
4. C1=CNOCC1.CO; barrier 79.5 ± 0.6 kcal/mol; reaction energy +19.1 ± 0.6 kcal/mol
5. C=CCC(NO)OC; barrier 82.8 ± 0.6 kcal/mol; reaction energy +11.9 ± 0.6 kcal/mol

# C=CC(C=C)/C(C)=C\O
1. C=C[C@H]1[C@H](C)[C@]1(C)C=O; barrier 29.5 ± 0.4 kcal/mol; reaction energy -6.9 ± 0.4 kcal/mol
2. C=C[C@H]1C(C)=CO[C@@H]1C; barrier 51.6 ± 0.4 kcal/mol; reaction energy -14.1 ± 0.4 kcal/mol
3. C=CC1(/C(C)=C\O)CC1; barrier 65.3 ± 0.4 kcal/mol; reaction energy +3.3 ± 0.4 kcal/mol
4. C#C.C/C=C/C(C)=C\O; barrier 68.0 ± 0.4 kcal/mol; reaction energy +32.7 ± 0.4 kcal/mol

# CO/C(=C/CN)OC#N
1. C=CC(=O)OC.N#CN; barrier 28.5 ± 0.6 kcal/mol; reaction energy -25.7 ± 0.6 kcal/mol
2. C#N.COC(=O)/C=C/N; barrier 41.5 ± 0.6 kcal/mol; reaction energy -30.5 ± 0.6 kcal/mol
3. COC(=O)C(C#N)CN; barrier 47.5 ± 0.7 kcal/mol; reaction energy -46.9 ± 0.6 kcal/mol
4. CO/C(=[C-]/C[NH3+])OC#N; barrier 62.0 ± 0.6 kcal/mol; reaction energy +57.0 ± 0.7 kcal/mol
5. CN=C=O.NCC=C=O; barrier 68.2 ± 0.6 kcal/mol; reaction energy -18.9 ± 0.6 kcal/mol
6. N=C1CO/C(=C/CN)O1; barrier 85.0 ± 0.7 kcal/mol; reaction energy -25.0 ± 0.6 kcal/mol
7. COC1=CCNN[C]O1; barrier 86.4 ± 2.2 kcal/mol; reaction energy +40.2 ± 0.6 kcal/mol
8. CO.N#COC#CCN; barrier 89.6 ± 0.6 kcal/mol; reaction energy +51.5 ± 0.6 kcal/mol

# NCO/C(Br)=C\O
1. C=N.O=C(Br)CO; barrier 30.6 ± 0.5 kcal/mol; reaction energy +3.5 ± 0.5 kcal/mol
2. C=N.O/C=C(\O)Br; barrier 42.2 ± 0.5 kcal/mol; reaction energy +20.7 ± 0.5 kcal/mol
3. NCO/C=C(\O)Br; barrier 52.4 ± 0.5 kcal/mol; reaction energy +3.2 ± 0.5 kcal/mol

# Cl/C=C/Cl.S=NC#CS
1. SC1=C=NS[C@H](Cl)[C@H]1Cl; barrier 7.8 ± 2.1 kcal/mol; reaction energy -40.9 ± 2.1 kcal/mol
2. S=C=C(N=S)C(Cl)CCl; barrier 12.4 ± 2.1 kcal/mol; reaction energy -45.4 ± 2.1 kcal/mol

# [BH3-]O/C(C)=[NH+]\B(O)O
1. CC1=[NH+]B(O)O[BH2-]O1.[H][H]; barrier 40.9 ± 0.6 kcal/mol; reaction energy -12.4 ± 0.6 kcal/mol
2. [BH3-][OH+]C(=C)NB(O)O; barrier 72.6 ± 0.6 kcal/mol; reaction energy +35.1 ± 0.6 kcal/mol
3. B.C.O=C=NB(O)O; barrier 101.5 ± 0.6 kcal/mol; reaction energy +36.7 ± 0.6 kcal/mol

# O=C=CC1NC(F)=C1CO
1. N=C(F)/C(=C/C=C=O)CO; barrier 17.0 ± 0.7 kcal/mol; reaction energy -28.1 ± 0.7 kcal/mol
2. N=C(F)C(/C=C\C=O)=C\O; barrier 45.7 ± 0.7 kcal/mol; reaction energy -37.4 ± 0.7 kcal/mol
3. O=C1CC2NC(F)=C2CO1; barrier 49.2 ± 0.7 kcal/mol; reaction energy -23.6 ± 0.7 kcal/mol
4. O=C[C@H]1[C@H]2N=C(F)[C@@]12CO; barrier 57.3 ± 0.7 kcal/mol; reaction energy +10.2 ± 0.7 kcal/mol

# ClC1(Cl)C2CN21
1. C=CN=C(Cl)Cl; barrier 35.1 ± 0.4 kcal/mol; reaction energy -32.7 ± 0.4 kcal/mol
2. C=NC=C(Cl)Cl; barrier 36.9 ± 2.0 kcal/mol; reaction energy -24.8 ± 0.4 kcal/mol
3. ClC1=CCN1Cl; barrier 47.8 ± 0.4 kcal/mol; reaction energy +5.1 ± 0.4 kcal/mol
4. ClC1=NCC1Cl; barrier 52.6 ± 0.5 kcal/mol; reaction energy -27.2 ± 0.4 kcal/mol